Calculated reactions, lowest barriers found (gas phase, electronic energies; products apart; closed-shell steps only)

reaction, barrier, reaction energy (kJ/mol)
N#Cc1ccc(CC(O)F)cc1 -> F.N#Cc1ccc(CC=O)cc1 | 192 ± 4 | 54 ± 4
N#Cc1ccc(CC(O)F)cc1 -> C=C1C=CC(C#N)=CC1.O=CF | 245 ± 4 | 171 ± 4
N#Cc1ccc(CC(O)F)cc1 -> N#CC1=CC=C2C[C@H](F)O[C@H]2C1 | 371 ± 4 | 100 ± 4
N#Cc1ccc(CC(O)F)cc1 -> Cc1ccc(C#N)cc1.O=CF | 373 ± 4 | 36 ± 4
N#Cc1ccc(CC(O)F)cc1 -> N#CC1=C[C@H]2O[C@@H](F)C[C@@H]2C=C1 | 394 ± 4 | 137 ± 4
CC(C)/C=N/OC(=O)CC(F)F -> CC(C)C#N.O=C(O)CC(F)F | 143 ± 4 | -146 ± 4
CC(C)/C=N/OC(=O)CC(F)F -> CC(C)/C=N/OC(=O)/C=C/F.F | 272 ± 4 | 84 ± 4
CC(C)/C=N/OC(=O)CC(F)F -> CC(C)/C=N/O.O=C=CC(F)F | 321 ± 4 | 150 ± 4
CC(C)/C=N/OC(=O)CC(F)F -> CC(C)CN=O.O=C=CC(F)F | 348 ± 4 | 215 ± 4
OB(O)[C@H](F)C[C@@H]1CO1 -> O=CCCC(F)B(O)O | 279 ± 9 | -89 ± 3
OB(O)[C@H](F)C[C@@H]1CO1 -> OC/C=C/C(F)B(O)O | 286 ± 3 | -28 ± 3
OB(O)[C@H](F)C[C@@H]1CO1 -> CC(=O)CC(F)B(O)O | 290 ± 9 | -111 ± 3
OB(O)[C@H](F)C[C@@H]1CO1 -> OC/C=C\C(F)B(O)O | 299 ± 3 | -41 ± 3